Computed reactions, easiest found (gas phase, no zero-point energy; products apart; closed-shell steps only; machine-learned potential)

# C=C=NC#CC1CCN=C1Cl

| product | barrier (kcal/mol) | reaction energy (kcal/mol) |
|---|---|---|
| C=C1N=C=C2[C@H]3CCN1[C@@]23Cl | 43.9 ± 0.8 | 25.9 ± 0.8 |
| C=[C-][NH+]=C=C=C1CCN=C1Cl | 83.3 ± 0.8 | 39.7 ± 0.8 |

# CC(N)(O)C=C=C(N)Cl

| product | barrier (kcal/mol) | reaction energy (kcal/mol) |
|---|---|---|
| CC(N)(O)C=C=C=N.Cl | 38.7 ± 0.7 | 19.9 ± 0.6 |
| CC(=O)C=C=C(N)Cl.N | 40.0 ± 0.6 | 6.1 ± 0.6 |
| C#CC(N)Cl.CC(N)=O | 47.6 ± 0.6 | 0.7 ± 0.6 |
| CC(=N)C=C=C(N)Cl.O | 52.6 ± 0.7 | 9.6 ± 0.6 |
| C#CC(N)Cl.CC(=N)O | 53.1 ± 0.6 | 11.3 ± 0.6 |
| C=C(N)C=C=C(N)Cl.O | 56.2 ± 0.6 | 11.8 ± 0.6 |
| CC(N)=C=C=C(N)Cl.O | 62.5 ± 0.6 | 20.0 ± 0.6 |

# C=C1C[C@H]([SiH3])C[C@@H]1C

| product | barrier (kcal/mol) | reaction energy (kcal/mol) |
|---|---|---|
| C[C@H]1C[C@@]2([SiH3])C[C@@]12C | 83.0 ± 2.1 | 21.9 ± 0.6 |
| C=C1CCCC1C[SiH3] | 99.5 ± 0.6 | 0.3 ± 0.6 |
| C=C1CC[SiH2]CC1C | 111.7 ± 2.1 | -11.2 ± 0.6 |